Calculated relative energies of isomers, eV (gas phase, electronic energies; best shapes found; ±0.03 eV)

N=C[C@@]12CCC[C@@H]1C=C(N)C2 < N=C[C@@]12CCC[C@@H]1CC(=N)C2 < NC1=C[C@]23CCC[C@@H]2[C@H]1NC3 < C[C@]1(C=N)CCC[C@@H]1C=C=N < [NH-]C1=C[C@H]2CCC[C@@]2(C=[NH2+])C1
0.00, 0.06, 0.59, 1.15, 2.15

---

CSCc1ccc(F)cc1 < FC1=CC2CSCC2=CC1 < CSC=C1C=CC(F)C=C1
0.00, 0.63, 1.12